Ring closure (ring of 6), calculated (gas phase, no zero-point energy; from a machine-learned potential, ±3 kJ/mol)

(barrier, reaction energy; kJ/mol)
C=C(S)C(=O)C(C)C(C)=C=O>>CC1=C([O-])CC(=[SH+])C(=O)C1C  73  26
C=C(C)/C=C(/CCC)C(C)=O>>CCCC1=C(C)OCC(C)=C1  108  -19
C=N/C(O)=C(/O)C(=C)C>>CC1=C(O)C(O)=NCC1  85  -127
C=C/C=N\C(=C)CC>>CCC1=NC=CCC1  122  -92
C=C/C(C)=C\C(Cl)=C=O>>CC1=CCC(=O)C(Cl)=C1  44  -143